Easiest reactions found, calculated (gas phase, electronic energies; reactants and products apart)

Reactions of C[C@@]12C[C@@H]1N([C@](F)(Cl)C[SiH3])S2
* C[C@@]12C[C@@H]1N(/C(F)=C/[SiH3])S2.Cl, barrier 25.1 ± 0.8 kcal/mol, ΔE = 15.6 ± 0.8 kcal/mol  (loss of hydrogen chloride)
* C[C@@]1(S)C[C@@H]1N1[SiH2]C[C@@]1(F)Cl, barrier 57.6 ± 0.8 kcal/mol, ΔE = -41.9 ± 0.8 kcal/mol

Reactions of C/C=C(/Cl)N1NS1.N#COC1C=N1
* CCC(Cl)(N1NS1)N1C=C1OC#N, barrier 48.2 ± 1.0 kcal/mol, ΔE = 14.8 ± 0.9 kcal/mol  (addition)

Reactions of C=C(C)CC(=S)c1ccccc1
* C=C(C)/C=C(\S)c1ccccc1, barrier 52.7 ± 0.8 kcal/mol, ΔE = 2.3 ± 0.8 kcal/mol
* C=C(C)CC1C=CC=CC1=C=S, barrier 64.5 ± 0.9 kcal/mol, ΔE = 35.6 ± 0.8 kcal/mol  ([3,3] sigmatropic shift)
* C=C1CC(=S)[C@@H]2C=CC=C[C@H]2C1, barrier 64.9 ± 0.9 kcal/mol, ΔE = 16.7 ± 0.8 kcal/mol

Reactions of COC(=O)C(C)=S
* C=C1SC1(O)OC, barrier 50.5 ± 0.5 kcal/mol, ΔE = 32.8 ± 0.5 kcal/mol
* CSC1(C)OC1=O, barrier 65.6 ± 0.5 kcal/mol, ΔE = 12.9 ± 0.5 kcal/mol
* CC1(S)COC1=O, barrier 73.7 ± 0.5 kcal/mol, ΔE = -1.5 ± 0.5 kcal/mol

Reactions of COCC(=S)CC(C)C
* C=C(S)CC(C)C.C=O, barrier 46.7 ± 0.6 kcal/mol, ΔE = 11.5 ± 0.6 kcal/mol  (loss of formaldehyde)
* C=C(S)COC.C=CC, barrier 49.2 ± 0.7 kcal/mol, ΔE = 27.2 ± 0.6 kcal/mol  (loss of propene)
* COC/C(S)=C\C(C)C, barrier 59.7 ± 0.6 kcal/mol, ΔE = 3.5 ± 0.6 kcal/mol  ([1,3] hydrogen shift)
* CCC(C)CC(=S)CO, barrier 109.8 ± 2.1 kcal/mol, ΔE = -12.6 ± 0.6 kcal/mol

Reactions of S=C(CS)C1CO1
* S[C@@]1([C@@H]2CO2)CS1, barrier 35.6 ± 0.5 kcal/mol, ΔE = 1.7 ± 0.5 kcal/mol
* O=CCC(=S)CS, barrier 48.0 ± 2.1 kcal/mol, ΔE = -20.3 ± 0.5 kcal/mol
* SC[C@@]12CO[C@@H]1S2, barrier 50.5 ± 0.5 kcal/mol, ΔE = 3.2 ± 0.5 kcal/mol
* OCC1S/C1=C/S, barrier 53.5 ± 0.5 kcal/mol, ΔE = -5.0 ± 0.5 kcal/mol
* OC1CSCC1=S, barrier 55.1 ± 0.5 kcal/mol, ΔE = -31.4 ± 0.5 kcal/mol
* CC(=O)C(=S)CS, barrier 61.0 ± 2.1 kcal/mol, ΔE = -26.9 ± 0.5 kcal/mol
* SC/C(S)=C1/CO1, barrier 62.3 ± 0.5 kcal/mol, ΔE = 10.0 ± 0.5 kcal/mol  ([1,3] hydrogen shift)
* S/C=C(\S)C1CO1, barrier 63.1 ± 0.5 kcal/mol, ΔE = 0.9 ± 0.5 kcal/mol  ([1,3] hydrogen shift)
* O=C[C@@H]1S[C@H]1CS, barrier 75.8 ± 0.5 kcal/mol, ΔE = -22.8 ± 0.5 kcal/mol
* [S-][C@@H](CS)[C@H]1C=[O+]1, barrier 77.4 ± 0.5 kcal/mol, ΔE = 62.6 ± 2.1 kcal/mol  ([1,3] hydrogen shift)
* C1O[C@@H]1[C@@H]1CSS1, barrier 79.2 ± 2.1 kcal/mol, ΔE = -0.1 ± 0.6 kcal/mol